Calculated start, saddle point and product (gas phase, no zero-point energy; ±2 kJ/mol)

NCCCCSN → N.NCCCC=S (loss of ammonia)

Start (Å)
N -2.1 -0.2 1.7
C -1.2 0.8 1.3
C -0.9 0.8 -0.2
C -0.3 -0.5 -0.7
C 1.0 -0.9 -0.0
S 2.3 0.2 -0.2
N 2.6 0.1 -1.9
H -2.4 -0.2 2.6
H -1.7 -1.1 1.5
H -0.3 0.8 1.8
H -1.7 1.8 1.5
H -0.3 1.6 -0.5
H -1.9 1.0 -0.7
H -1.1 -1.3 -0.6
H -0.1 -0.4 -1.8
H 0.8 -1.0 1.1
H 1.3 -1.9 -0.4
H 2.5 1.0 -2.4
H 3.5 -0.3 -2.1

Saddle point (Å), 245 kJ/mol above the start
N -2.0 -0.4 1.8
C -1.3 0.8 1.5
C -1.2 1.0 0.0
C -0.5 -0.1 -0.7
C 0.9 -0.5 -0.3
S 2.2 0.6 -0.6
N 2.8 -0.6 -1.8
H -2.2 -0.5 2.8
H -1.5 -1.2 1.5
H -0.3 0.8 1.9
H -1.8 1.6 2.0
H -0.6 1.9 -0.2
H -2.2 1.1 -0.4
H -1.1 -1.0 -0.7
H -0.5 0.1 -1.8
H 1.0 -0.9 0.7
H 1.9 -1.2 -1.4
H 2.8 -0.3 -2.8
H 3.8 -1.0 -1.6

Product (Å), +37 kJ/mol from the start
N -2.3 -0.2 2.2
C -1.6 1.0 1.9
C -1.5 1.3 0.4
C -0.8 0.2 -0.4
C 0.6 -0.1 0.1
S 1.9 0.3 -0.7
N 4.2 -1.4 -3.3
H -2.5 -0.3 3.2
H -1.8 -1.0 2.0
H -0.6 1.0 2.4
H -2.2 1.8 2.4
H -1.0 2.2 0.3
H -2.5 1.4 0.0
H -1.4 -0.8 -0.2
H -0.8 0.4 -1.4
H 0.7 -0.6 1.1
H 3.5 -1.1 -2.6
H 3.7 -1.6 -4.2
H 4.5 -2.3 -3.0

Bond lengths, start to saddle to product (Å; atoms in order): C5–H17 1.09, 1.63, 4.16; S6–N7 1.71, 1.86, 3.89; N7–H17 2.83, 1.20, 1.01


C=C1OCCCC1=C=O → O=C1CC2=C1CCCO2 (ring closure (ring of 4))

Start (Å)
C -0.3 -2.3 -1.1
C -0.3 -1.0 -0.6
O -0.5 0.0 -1.5
C 0.3 1.2 -1.2
C 0.1 1.7 0.2
C 0.5 0.7 1.2
C -0.2 -0.6 0.8
C -0.7 -1.4 1.7
O -1.2 -2.1 2.5
H -0.4 -2.4 -2.1
H -0.2 -3.1 -0.4
H 1.4 1.0 -1.4
H -0.0 1.9 -2.0
H 0.7 2.6 0.3
H -1.0 2.0 0.3
H 1.6 0.5 1.1
H 0.3 1.0 2.2

Saddle point (Å), 88 kJ/mol above the start
C 1.4 -1.4 1.4
C 0.8 -0.6 0.4
O 0.9 -0.8 -0.9
C 0.3 0.2 -1.8
C -1.0 0.7 -1.3
C -0.9 1.3 0.1
C -0.1 0.3 0.9
C -0.4 -0.4 2.1
O -1.1 -0.7 3.0
H 1.9 -0.9 2.1
H 1.7 -2.5 1.1
H 0.2 -0.3 -2.8
H 1.1 1.0 -1.9
H -1.7 -0.1 -1.3
H -1.3 1.5 -2.0
H -1.8 1.5 0.6
H -0.3 2.2 0.1

Product (Å), -25 kJ/mol from the start
C 1.0 -1.4 1.5
C 0.6 -0.7 0.3
O 1.0 -0.8 -1.0
C 0.5 0.3 -1.8
C -0.9 0.7 -1.4
C -1.0 1.2 0.1
C -0.2 0.2 0.8
C -0.0 -0.4 2.2
O -0.4 -0.3 3.3
H 2.0 -1.3 1.9
H 0.7 -2.5 1.6
H 0.6 -0.0 -2.8
H 1.2 1.2 -1.6
H -1.6 -0.2 -1.6
H -1.2 1.5 -2.1
H -2.1 1.2 0.4
H -0.6 2.2 0.2

Bond lengths, start to saddle to product (Å; atoms in order): C1–C8 2.95, 2.18, 1.57


C[C@H]1[C@@H]2CNN=C[C@]12F → C=CC(C)/C(F)=C\N=N

Start (Å)
C -2.2 0.8 0.3
C -1.0 0.2 -0.2
C 0.3 0.7 0.3
C 1.6 0.6 -0.5
N 1.5 -0.5 -1.4
N 1.3 -1.8 -0.8
C 0.6 -1.8 0.2
C -0.2 -0.7 0.7
F -0.6 -0.8 2.0
H -2.2 1.1 1.4
H -2.5 1.8 -0.2
H -3.1 0.2 0.2
H -1.0 -0.1 -1.2
H 0.3 1.4 1.1
H 1.7 1.5 -1.2
H 2.5 0.5 0.1
H 2.3 -0.6 -2.0
H 0.4 -2.8 0.7

Saddle point (Å), 175 kJ/mol above the start
C -2.1 1.0 0.4
C -0.9 0.3 -0.1
C 0.5 0.9 0.3
C 1.5 0.9 -0.6
N 1.5 -0.9 -1.5
N 1.5 -1.9 -0.6
C 0.5 -1.9 0.3
C -0.5 -0.9 0.5
F -1.1 -1.1 1.7
H -2.1 1.1 1.5
H -2.3 2.0 -0.1
H -3.0 0.4 0.2
H -0.9 0.2 -1.2
H 0.6 1.0 1.4
H 1.3 1.3 -1.6
H 2.5 1.1 -0.3
H 2.4 -0.9 -1.9
H 0.5 -2.7 1.0

Product (Å), +78 kJ/mol from the start
C -1.9 0.8 0.3
C -0.4 0.3 0.0
C 0.6 1.3 0.6
C 1.5 1.9 -0.1
N 1.2 -1.5 -1.8
N 0.6 -2.5 -1.2
C 0.2 -2.2 0.2
C -0.2 -1.0 0.7
F -0.6 -1.1 2.0
H -2.1 0.9 1.3
H -2.0 1.7 -0.3
H -2.6 0.1 -0.1
H -0.2 0.2 -1.0
H 0.5 1.5 1.7
H 1.6 1.7 -1.2
H 2.2 2.6 0.3
H 1.3 -1.9 -2.7
H 0.2 -3.1 0.8

Bond lengths, start to saddle to product (Å; atoms in order): C3–C8 1.49, 2.05, 2.45; C4–N5 1.46, 1.98, 3.78